Calculated reaction energies (electronic energies, gas phase; reactants and products apart; ±0.7 kcal/mol)

CC#CNNC.CCSC(F)=S
→ CCS[C@]1(F)S[C@@]1(C)[C]NNC: reaction energy -5.0 kcal/mol
→ C=C=C(NNC)C(F)(S)SCC: reaction energy -10.5 kcal/mol
→ CNN[C]C(C)CCSC(F)=S: reaction energy -4.7 kcal/mol

C=C(Br)NCCC
→ Br.C=C=NCCC: reaction energy +22.1 kcal/mol
→ Br.C#CNCCC: reaction energy +37.9 kcal/mol
→ C=CC.CC(=N)Br: reaction energy +9.4 kcal/mol
→ CCC/N=C(/C)Br: reaction energy -11.7 kcal/mol
→ C=C(N)Br.C=CC: reaction energy +19.3 kcal/mol
→ C=C=N.CCCBr: reaction energy +20.7 kcal/mol

CCC1[BH2-][NH+]=C(C)CC1=N
→ CC[C@H]1BN[C@H](C)CC1=N: reaction energy -24.1 kcal/mol
→ BNC(=C)C.CCC=C=N: reaction energy +33.7 kcal/mol
→ BN/C(C)=C\C(=N)CCC: reaction energy -7.3 kcal/mol
→ CCC[BH2-]/[NH+]=C(/C)CC#N: reaction energy +17.0 kcal/mol

CC(=S)/C=N/Cl.OC1C=CSC1
→ CC(=S)[C@H](NCl)[C@@H]1C=C(O)CS1: reaction energy -16.0 kcal/mol